Calculated barriers (electronic energies, gas phase; relative to separate molecules; closed-shell steps only; ±0.6 kcal/mol)

reactant: C=CC(NN)(OC)ON
product: C/C=C(/NN)ON.C=O
barrier: 42.0 kcal/mol

reactant: C=CC(NN)(OC)ON
product: C=C/C(=N/N)OC.NO
barrier: 51.0 kcal/mol

reactant: C=CC(NN)(OC)ON
product: C=C/C(=N/N)ON.CO
barrier: 54.1 kcal/mol

reactant: C=CC(NN)(OC)ON
product: C=CC(=O)NN.CON
barrier: 70.6 kcal/mol


reactant: CCOC(C)(N)CCPO
product: CC(=N)CCPO.CCO
barrier: 50.9 kcal/mol

reactant: CCOC(C)(N)CCPO
product: CCOC(C)(N)CC=P.O
barrier: 69.4 kcal/mol

reactant: CCOC(C)(N)CCPO
product: C=C.CC(N)(O)CCPO
barrier: 72.7 kcal/mol

reactant: CCOC(C)(N)CCPO
product: CCOC(C)(N)CC.O=P
barrier: 77.0 kcal/mol

reactant: CCOC(C)(N)CCPO
product: CCOC(C)=N.CCPO
barrier: 90.5 kcal/mol

reactant: CCOC(C)(N)CCPO
product: CCOC(C)(CN)CPO
barrier: 112.6 kcal/mol


reactant: C/C=C/OC=N.C=C1[C@@H]2N[C@]12C
product: C[C@@H](C=O)C[C@]1(C=N)[C@@H]2N[C@@]21C
barrier: 65.0 kcal/mol


reactant: FC1=CCNC1Cl
product: Cl.FC1=CCN=C1
barrier: 19.6 kcal/mol

reactant: FC1=CCNC1Cl
product: Cl.Fc1cc[nH]c1
barrier: 21.5 kcal/mol

reactant: FC1=CCNC1Cl
product: FC1NCC=C1Cl
barrier: 46.5 kcal/mol

reactant: FC1=CCNC1Cl
product: C=CC(F)(Cl)C=N
barrier: 56.5 kcal/mol

reactant: FC1=CCNC1Cl
product: F/C=C/C/N=C\Cl
barrier: 92.7 kcal/mol